Loss of hydrogen sulfide, calculated (gas phase, no zero-point energy; products apart; closed-shell steps only)

(barrier, reaction energy; kJ/mol)
CC[C@@](C)(F)S[C@@H](C)S>>C=CSC(C)(F)CC.S  271 ± 9  +83 ± 3
CC(C)=C(N)S>>CC(C)=C=N.S  250 ± 2  +112 ± 2
C=C(N)[C@@]1(C)N[C@@H]1S>>C=C(N)C1(C)C=N1.S  284 ± 2  +129 ± 2
NCC(N)S>>N=CCN.S  185 ± 1  +72 ± 1
C=COC(S)/C=C/CF>>C=CO/C=C/C=C/F.S  255 ± 3  +60 ± 3
C=C1OCOC(C)(S)O1>>C=C1OCOC(=C)O1.S  204 ± 3  +93 ± 3